[1,3] hydrogen shift, calculated barrier and reaction energy (gas phase, electronic energies; closed-shell steps only)

barrier, reaction energy in kcal/mol
- CC(=O)OC/C=C/N[N+](=O)[O-] → CC(=O)OC/C=C/N=[N+](\[O-])O: 37.0 ± 0.8, +6.4 ± 0.8
- CS(=O)C/C=C\N → C[S+](O)[CH-]/C=C\N: 52.5 ± 0.5, +28.2 ± 0.5
- O=CCC(=O)O → O=CC=C(O)O: 64.3 ± 0.3, +4.0 ± 0.3
- CC[SiH](C)C(=O)CF → CC/[Si](C)=C(\O)CF: 67.2 ± 0.6, +27.8 ± 0.6
- OC/[O+]=C(\O)Cc1ccc(C(F)(F)F)cc1 → OC[OH+]/C(O)=C/c1ccc(C(F)(F)F)cc1: 80.1 ± 1.1, +38.6 ± 1.1
- CC(CN)C(=O)CSCO → C/C(CN)=C(\O)CSCO: 85.4 ± 0.7, +15.8 ± 0.7